Calculated barriers for different R in [R]CCCl with cyanomethanide (loss of chloride) (gas phase, electronic energies; relative to the pair in contact; products in contact; lowest routes found; ±0.6 kcal/mol)

R = methoxymethyl: COCCCCl.[CH2-]C#N → C=CCOC.CC#N.[Cl-]

R,barrier / kcal/mol,reaction energy / kcal/mol
H,19,-31
bromo,12,-33
fluoromethyl,16,-36
4-fluorophenyl,21,-36
ethynyl,10,-36
propynyl,11,-34
cyanomethyl,18,-33
methoxymethyl,17,-32